Computed reactions and their energies (gas phase, no zero-point energy; reactants and products apart; closed-shell steps only; machine-learned potential, ±0.6 kcal/mol)

Start: CCOC(F)C(C)(C)CF
→ C=C.CC(C)(CF)C(O)F: energy change 18.8 kcal/mol  (loss of ethylene)
→ CC(C)(C=O)CF.CCF: energy change 15.6 kcal/mol
→ C[C@H]1CC(C)(C)[C@H](F)O1.F: energy change -7.4 kcal/mol  (loss of hydrogen fluoride)
→ C.C=[O+][C-](F)C(C)(C)CF: energy change 76.3 kcal/mol  (loss of methane)


Start: CCP[C@H]1CO[C@]1(C)C=O
→ CCP[C@H]1CO[C@@]2(C)O[C@@H]12: energy change -5.8 kcal/mol
→ C=CPCC.CC(=O)C=O: energy change 5.8 kcal/mol  (retro-[2+2] cycloaddition)
→ CCP[C@@H](C=O)[C@]1(C)CO1: energy change 1.3 kcal/mol
→ CCP1[C@@H](CO)[C@]1(C)C=O: energy change -15.2 kcal/mol
→ CCP1COC(C)(C=O)C1: energy change -24.0 kcal/mol
→ CCP/C(CO)=C(\C)C=O: energy change -9.9 kcal/mol
→ C=C(PCC)C(C)(O)C=O: energy change -10.6 kcal/mol


Start: C=CC(C)=C=CN
→ CC1=CC/C1=C\N: energy change -6.0 kcal/mol  (ring closure (ring of 4))
→ CC1=CC/C1=C/N: energy change -5.4 kcal/mol  (ring closure (ring of 4))
→ C/C=C(/C)C#CN: energy change 0.1 kcal/mol  ([1,5] hydrogen shift)
→ C=C/C(C)=C/C=N: energy change -18.5 kcal/mol  ([1,3] hydrogen shift)
→ C=C/C(C)=C\C=N: energy change -17.4 kcal/mol  ([1,3] hydrogen shift)
→ C=C/C(C)=C\[C]N: energy change 17.5 kcal/mol  ([1,2] hydrogen shift)
→ CC1=C(C=N)C1C: energy change 12.5 kcal/mol
→ C#C.CC#CCN: energy change 44.0 kcal/mol  (loss of acetylene)
→ C/C=C1\C\C1=C\N: energy change 12.4 kcal/mol


Start: C=C1ON[SiH2]NC1=N
→ C=C1ON[SiH2]N=C1N: energy change -1.7 kcal/mol  ([1,3] hydrogen shift)
→ C=C1NO[SiH2]NC1=N: energy change -18.2 kcal/mol
→ C=C1ON[SiH-]NC1=[NH2+]: energy change 33.6 kcal/mol  ([1,4] hydrogen shift)
→ C=C(C#N)ON[SiH2]N: energy change 1.9 kcal/mol
→ CC12ON1[SiH2]NC2=N: energy change -2.3 kcal/mol


Start: N=C1C=CO1.OC1=C2OC12
→ N=C1O[C@H]2[C@@H]1[C@@]21OC=C1O: energy change -69.4 kcal/mol


Start: CN1CC(=O)[C@H]2C[C@H]21
→ CN1C=CCC(=O)C1: energy change -12.1 kcal/mol
→ CN1CC(O)=C2CC21: energy change 47.2 kcal/mol  ([1,3] hydrogen shift)